Isomers by computed energy, kJ/mol (electronic energies, gas phase; best shapes found; machine-learned potential, ±3 kJ/mol)

isomer,energy
O=C=C=C=NCCF,0
O=C(F)C#CN1CC1,79
FC1=C=C=NCCO1,142
O=C(F)/C=[C-]/[N+]1=CC1,232
OC(F)=C=C1C2CN12,240

---

isomer,energy
CCC[C@@]1(C)NCB[C@H]1F,0
CCCC1(C)[NH+]2CC21[BH2-]F,50
B[C@@]1(F)CN[C@]1(C)CCC,90

---

isomer,energy
CC(=O)OC(N)(C#N)CC#N,0
C=C1OC(=N)C(N)(CC#N)O1,63
C[C@@]1(O)N=C=C[C@](N)(C#N)O1,265

---

isomer,energy
CC(N)C1=NCNC1,0
C/C(N)=C1/CNCN1,29
C=NCC(=N)C(C)N,56
C=N[C@@H](C=N)[C@H](C)N,65
CC(N)C1=NC[NH2+][CH-]1,166

---

isomer,energy
CC/C=C(\C)CC(C)O[SiH3],0
C=CC[C@@](C)(O)[C@H]([SiH3])CC,109
CC[C@@H]([SiH3])[C@@]1(C)C[C@@H](C)O1,120
CC[C@@H]([SiH3])[C@@]1(C)[CH-][C@@H](C)[OH+]1,478

---

isomer,energy
CC(C)CC(N)[SiH2]C#N,0
C[C@@H]1CC(=N)[C@](N)([SiH3])C1,45
CC(C)CC(N)([SiH3])C#N,53
CC(C)CC1([SiH3])NC1=N,181
CC(C)CC(=[NH2+])C(=N)[SiH2-],220
CC(C)CC([NH3+])([SiH2-])C#N,244

---

isomer,energy
CC1(C)CPSC1,0
CCC1(C)CSP1,61
CC/C(C)=P\SC,67

---

isomer,energy
O=CC1C=C(Br)OC1=O,0
O=C=CC(C=O)C(=O)Br,39
O=C(Br)[C@@H]1[C@@H]2OC(=O)[C@@H]21,77
O=C1O[C@H]2/C(=C(\O)Br)[C@@H]12,194

---

isomer,energy
C[C@@]1(O)SN[C@H](F)C[C@H]1O,0
C[C@@H](F)NS[C@@](C)(O)C=O,17
CC(=O)[C@H](O)C[C@@H](F)NS,21
CC1(O)C(O)CC(F)[NH+]1[S-],71

---

isomer,energy
CBCC1=C(C)N=CCC1=O,0
C=C/N=C(/C)C(=C=O)CBC,120
C=CNC(=C)C(=C=O)CBC,134